Substituent effects on [R]COS(=O)(=O)[O-] (loss of formic acid), computed (electronic energies, gas phase; products in contact; closed-shell steps only; lowest routes found; ±0.7 kcal/mol)

R = hydroxy: O=S(=O)([O-])OCO → O=CO.O=S([O-])O

barrier, reaction energy (kcal/mol)
- ethyl  77.7  17.5
- hydroxy  80.8  1.2
- methyl  78.0  17.0
- cyanomethyl  84.7  20.6
- dimethylphosphino  83.2  21.5
- tert-butyl  77.0  17.8